Easiest reactions found, calculated (gas phase, no zero-point energy; products apart, ions in contact; closed-shell steps only)

product, barrier, reaction energy (kJ/mol)

Start: C[C@@]1(N)CC[C@@H](P)S1
CC(=N)CCC(P)S	166 ± 2	60 ± 2
CC(N)(S)CCC=P	244 ± 2	83 ± 2
CC1=CCC(P)S1.N	296 ± 2	62 ± 2
C=C1CCC(P)S1.N	320 ± 2	70 ± 2
CCC(P)SC(C)=N	441 ± 2	41 ± 2
C.N=C1CCC(P)S1	442 ± 2	50 ± 2
Start: CCOC(=O)CP
C=C.O=C(O)CP	223 ± 2	77 ± 2
CCO.O=C1CP1	265 ± 2	209 ± 2
C=C(OP)OCC	268 ± 2	102 ± 2
C=C=O.CCOP	287 ± 2	154 ± 2
CCOC1CPO1	366 ± 2	76 ± 2
CCOPCC=O	396 ± 2	31 ± 2
Start: CN=C=C1CCN2OC1S2
CN=C=C(C=O)CCN=S	94 ± 9	-147 ± 9
CN=C=C(C=S)CCN=O	169 ± 10	-48 ± 3
Start: BrC1=C=NCCN1
C=C.N#CC(=N)Br	106 ± 2	-77 ± 2
C=N.C=NC#CBr	190 ± 2	112 ± 2
BrC1C#[N+][CH-]CN1	195 ± 2	44 ± 2
C1=C=[NH+]CCN=1.[Br-]	241 ± 2	205 ± 2
Start: C=C(C)C(C(=O)O)C(=O)O
CC(C)=CC(=O)O.O=C=O	169 ± 2	-53 ± 2
CC1C=C(O)OC1.O=C=O	262 ± 2	40 ± 2
C=C(C)C(C(=O)O)=C(O)O	273 ± 2	26 ± 2
C=C(C)C(=C=O)C(=O)O.O	308 ± 2	111 ± 2
C=C1CC(O)(O)C1C(=O)O	314 ± 2	100 ± 2
C[C@@H]1COC(=O)[C@@H]1C(=O)O	314 ± 2	-32 ± 2
C[C@@H]1COC(=O)[C@H]1C(=O)O	317 ± 2	-36 ± 2
C=C=C.O=C(O)C=C(O)O	318 ± 2	176 ± 2
Start: CCC(C=S)C1=NC1
CCC1(C2=NC2)CS1	200 ± 2	-25 ± 2
CC/C=C\SCC#N	203 ± 9	-151 ± 2
CC/C(=C/S)C1=NC1	241 ± 2	-30 ± 2
CCC(=C=NC)C=S	283 ± 2	-82 ± 2
CC[C@@H]1[C@@H](S)[C@]12C=N2	289 ± 3	81 ± 2
CCC(C[S-])C1=[N+]=C1	298 ± 3	230 ± 9
Start: SC1=CS1
[S-]C=C=[SH+]	36 ± 1	32 ± 1
S=C=CS	123 ± 8	-115 ± 1
Start: O=C[C@@H]1CN[C@@]1(F)Cl
Cl.O=CC1CN=C1F	140 ± 2	67 ± 2
C=NC(F)(Cl)/C=C\O	192 ± 3	5 ± 2
C=N/C(F)=C/C=O.Cl	217 ± 2	48 ± 2
Start: CC/C(Cl)=C(\ON=O)N(C)C
CCC(Cl)(N=O)C(=O)N(C)C	38 ± 9	-131 ± 3
Start: CC(=N)C1(S)CCC1
CCCC(=S)C(C)=N	272 ± 2	-31 ± 2
C.N=C1SC12CCC2	329 ± 2	101 ± 2
Start: Cc1cc(C)on1
CC(=O)/C=C1/CN1	293 ± 2	89 ± 2
C=C1C=C(C)[N-][OH+]1	407 ± 2	303 ± 2
C=C=C/C(C)=N\O	436 ± 2	188 ± 2
CC1=C=C(C)ON1	450 ± 2	255 ± 2
C=C=CC(C)N=O	577 ± 9	278 ± 2
Start: CCC1(CF)CCN1[SiH3]
CCC12CCN1C2.F[SiH3]	222 ± 3	15 ± 3
CC/C(=C\F)CCN[SiH3]	268 ± 9	-27 ± 3
C=C(CC)CF.C=N[SiH3]	270 ± 9	85 ± 3
C/C=C(\CF)CCN[SiH3]	290 ± 3	-21 ± 3
CCC1(CF)[CH-]C[NH+]1[SiH3]	337 ± 3	291 ± 3
C=C(CC)N([SiH3])CCF	358 ± 9	-15 ± 3